Lowest calculated barriers found (gas phase, no zero-point energy; products apart; closed-shell steps only; from a machine-learned potential)

reaction, reaction energy, barrier (kcal/mol)
COCCO[SiH3] -> C.C1CO[SiH2]O1 | -37.1 ± 0.4 | 71.7 ± 0.5
COCCO[SiH3] -> C=COC.O[SiH3] | 10.0 ± 0.4 | 73.1 ± 0.4
COCCO[SiH3] -> CCO[SiH2]OC | -44.1 ± 0.4 | 75.0 ± 0.5
COCCO[SiH3] -> C=CO[SiH3].CO | 14.5 ± 0.4 | 75.3 ± 0.4
COCCO[SiH3] -> COCC=O.[SiH4] | 44.2 ± 0.4 | 79.4 ± 0.4
COCCO[SiH3] -> OCCOC[SiH3] | 26.3 ± 0.4 | 81.7 ± 0.4
COCCO[SiH3] -> C=O.CCO[SiH3] | 9.2 ± 0.4 | 91.3 ± 2.0
NC[C@@]1(S)CC[C@H](N)O1 -> NCC(=S)CCC(N)O | 10.5 ± 0.6 | 37.2 ± 0.6
NC[C@@]1(S)CC[C@H](N)O1 -> N=CCCC(O)(S)CN | 9.8 ± 0.6 | 58.6 ± 0.6
NC[C@@]1(S)CC[C@H](N)O1 -> CCC(N)OC(=S)CN | 4.0 ± 0.7 | 78.6 ± 0.6
OC(CF)SC1CCC1 -> O=CCF.SC1CCC1 | 16.9 ± 0.6 | 51.9 ± 0.6
OC(CF)SC1CCC1 -> C=C.C=CSC(O)CF | 23.6 ± 0.6 | 62.7 ± 2.1
OC(CF)SC1CCC1 -> C=CCCSC(O)CF | -2.0 ± 0.6 | 73.4 ± 0.6
OC1(O)CNN1Cl -> Cl.OC1(O)CN=N1 | -8.2 ± 0.5 | 23.8 ± 0.5
OC1(O)CNN1Cl -> O=C(O)CNNCl | -25.4 ± 0.5 | 33.3 ± 0.5
OC1(O)CNN1Cl -> Cl.O=C(O)N1CN1 | -21.8 ± 0.5 | 43.1 ± 0.5
OC1(O)CNN1Cl -> O.O=C1CNN1Cl | 4.4 ± 0.5 | 43.3 ± 0.5
NC1=CSSNC1 -> N=C/C(N)=C\SS | -0.4 ± 0.5 | 56.2 ± 2.1
NC1=CSSNC1 -> N=C1CNSSC1 | -3.5 ± 0.5 | 63.5 ± 0.5
NC1=CSSNC1 -> NC(C=S)CN=S | 39.5 ± 2.1 | 66.8 ± 0.5
NC1=CSSNC1 -> CNSSC=C=N | 21.9 ± 0.5 | 110.9 ± 0.7
C=CCO[SiH2]c1ccc(OC)cc1 -> C=CC.COc1ccc([SiH]=O)cc1 | 17.1 ± 0.9 | 79.7 ± 0.9